Calculated barriers (gas phase, electronic energies; relative to separate molecules; ±3 kJ/mol)

reaction, barrier (kJ/mol)
CBC.CS(=O)c1ccc[nH]1 -> CB(C)C1C=CC(S(C)=O)N1 | 156
CBC.CS(=O)c1ccc[nH]1 -> CS[O+]([BH-](C)C)C1C=C[C]N1 | 274